Calculated reaction energies (electronic energies, gas phase; reactants and products apart; machine-learned potential)

CO.COC=N
* COC(N)OC, reaction energy -11.3 ± 0.4 kcal/mol
* CNC(O)OC, reaction energy -15.4 ± 0.4 kcal/mol

C=NC#C/C(=C\N)NC
* C=NC=C=C(C=N)NC, reaction energy -6.7 ± 0.7 kcal/mol
* C=NC#C/C(CN)=N\C, reaction energy -0.7 ± 0.6 kcal/mol

CS(=O)(=O)C=N
* C#N.CS(=O)O, reaction energy 7.7 ± 0.4 kcal/mol
* C.C#N.O=S=O, reaction energy -1.0 ± 0.4 kcal/mol
* C=S(=O)(O)C=N, reaction energy 44.7 ± 0.4 kcal/mol
* CNC1OS1=O, reaction energy 11.7 ± 0.4 kcal/mol
* C=NS(C)(=O)=O, reaction energy -2.6 ± 0.4 kcal/mol
* CS(=O)(=O)C#N.[H][H], reaction energy 28.5 ± 0.4 kcal/mol

C=C(O)C(=C)C(=O)CC
* CCC(=O)C1=C(O)CC1, reaction energy -0.7 ± 0.4 kcal/mol
* C=C1C(=O)CC1(O)CC, reaction energy 8.7 ± 0.4 kcal/mol
* CCC(=O)C1(C)CC1=O, reaction energy 12.8 ± 0.4 kcal/mol
* C=C(C(C)=O)C(=O)CC, reaction energy -8.4 ± 0.4 kcal/mol
* C=C(O)C1(C)CCC1=O, reaction energy 3.2 ± 0.4 kcal/mol
* C=C1C(=O)CCC1(C)O, reaction energy -14.1 ± 0.4 kcal/mol
* C/C(O)=C1\CCCC1=O, reaction energy -28.4 ± 0.4 kcal/mol

C[C@@H]1O[C@@](O)(F)C[C@@H](O)[C@@H]1O
* C[C@@H]1OC(=O)C[C@@H](O)[C@@H]1O.F, reaction energy 7.6 ± 0.8 kcal/mol
* C[C@H](O)[C@@H](O)[C@H](O)CC(=O)F, reaction energy 3.6 ± 0.8 kcal/mol
* C=C[C@@H](O)[C@H](O)CC(O)(O)F, reaction energy 11.1 ± 0.8 kcal/mol
* C/C=C(/O)C(O)CC(O)(O)F, reaction energy 10.3 ± 0.8 kcal/mol
* C[C@H](OC(=O)F)[C@@H](O)[C@@H](C)O, reaction energy -0.8 ± 0.8 kcal/mol
* C[C@H](O)[C@@H](O)[C@H](O)/C=C(\O)F, reaction energy 25.8 ± 0.8 kcal/mol
* C[C@H](O[C@@](C)(O)F)[C@@H](O)C=O, reaction energy 11.2 ± 0.8 kcal/mol

CC(=O)C=N.NN
* CC(O)(C=N)NN, reaction energy -16.9 ± 0.5 kcal/mol
* CC(=O)C(N)NN, reaction energy -21.5 ± 0.5 kcal/mol